Calculated reactions, lowest barriers found (gas phase, electronic energies; closed-shell steps only; machine-learned potential)

C=N[C@@H]1ON[C@@]1(C)N

| product | barrier (kcal/mol) | reaction energy (kcal/mol) | kind |
|---|---|---|---|
| C=NC(ON)C(C)=N | 46 ± 1 | -3 ± 1 |  |
| C/N=C\O/N=C(/C)N | 49 ± 1 | -22 ± 1 |  |
| C=[N+]=CC(C)(N)N[O-] | 52 ± 2 | +30 ± 2 | ring opening |
| C=NC(O[NH-])C(C)=[NH2+] | 56 ± 2 | +45 ± 1 | ring opening |
| C/N=C/ONC(C)=N | 64 ± 1 | -17 ± 1 |  |